Easiest reactions found, calculated (gas phase, no zero-point energy; relative to separate molecules; products apart, ions in contact; closed-shell steps only; machine-learned potential)

CCC(C)(S)C=C(C)C

| product | barrier (kcal/mol) | reaction energy (kcal/mol) |
|---|---|---|
| C/C=C(/C)C=C(C)C.S | 58.3 ± 0.7 | 14.6 ± 0.6 |
| C=C(C)CC(C)(S)CC | 59.8 ± 2.1 | -0.1 ± 0.6 |
| C=C(C=C(C)C)CC.S | 61.0 ± 0.7 | 17.7 ± 0.6 |
| CC.CC(=S)C=C(C)C | 76.8 ± 0.6 | 14.6 ± 0.6 |
| CC1(C)CCC(C)(S)C1 | 104.3 ± 0.6 | -16.5 ± 0.7 |

* * *

O=[N+]([O-])C(Cl)CCCF

| product | barrier (kcal/mol) | reaction energy (kcal/mol) |
|---|---|---|
| FCC/C=C\Cl.O=NO | 50.0 ± 0.7 | 15.5 ± 0.6 |
| ON1O[C@@H](CF)C[C@@H]1Cl | 60.4 ± 0.7 | 4.1 ± 0.6 |
| O=NOC(Cl)CCCF | 61.7 ± 0.6 | -3.2 ± 0.6 |
| [O-]/[N+](O)=C(\Cl)CCCF | 67.7 ± 0.6 | 13.1 ± 0.6 |
| [O-]/[N+](O)=C(/Cl)CCCF | 68.0 ± 0.6 | 12.4 ± 0.6 |
| [O-][N+]1(O)C(F)CCC1Cl | 69.1 ± 2.1 | 12.3 ± 0.6 |

* * *

OB(O)C(Cl)CCCl

| product | barrier (kcal/mol) | reaction energy (kcal/mol) |
|---|---|---|
| Cl.OB(O)/C=C/CCl | 59.0 ± 0.6 | 19.2 ± 0.6 |
| C=CC(Cl)B(O)O.Cl | 64.4 ± 0.6 | 21.9 ± 0.6 |
| Cl.OB1OC1CCCl | 68.1 ± 0.6 | 52.1 ± 0.6 |
| O[B-]1(Cl)[OH+]CCC1Cl | 71.2 ± 0.6 | 16.3 ± 0.6 |
| ClCCCCl.O=BO | 78.3 ± 0.6 | 27.0 ± 0.6 |
| OB(O)C(CCl)CCl | 79.8 ± 0.6 | 1.6 ± 0.6 |
| C=C(Cl)B(O)O.CCl | 107.6 ± 0.6 | 26.2 ± 0.6 |

* * *

C/N=C(\CF)OC(C)CN

| product | barrier (kcal/mol) | reaction energy (kcal/mol) |
|---|---|---|
| C=CCN.CNC(=O)CF | 47.9 ± 0.7 | 0.9 ± 0.7 |
| C/C=C\N.CNC(=O)CF | 49.0 ± 0.7 | -5.6 ± 0.7 |
| C/C=C/N.C/N=C(/O)CF | 66.0 ± 0.7 | 12.7 ± 0.7 |
| C/N=C(/O)CF.C=CCN | 66.3 ± 0.7 | 18.8 ± 0.7 |
| C/C=C\N.C/N=C(/O)CF | 66.6 ± 0.7 | 12.3 ± 0.7 |
| C/N=C(\F)COC(C)CN | 81.8 ± 0.7 | 2.6 ± 0.7 |
| CC(=O)CN.CN[C]CF | 83.9 ± 0.8 | 44.8 ± 0.7 |

* * *

B/C(=N\C)C(O)(C#N)CC

| product | barrier (kcal/mol) | reaction energy (kcal/mol) |
|---|---|---|
| B[C@@]1(NC)O[C@]1(C#N)CC | 34.3 ± 0.7 | 15.1 ± 0.7 |
| CCC(=O)C#N.[BH3-]C#[N+]C | 70.7 ± 0.7 | 10.0 ± 0.7 |
| B/C(=N\C)C(=O)C#N.CC | 100.5 ± 0.7 | 22.0 ± 0.7 |

* * *

C=C(C)NC(C)N(C)OC

| product | barrier (kcal/mol) | reaction energy (kcal/mol) |
|---|---|---|
| C=NC(C)NC(=C)C.CO | 62.2 ± 0.7 | -15.4 ± 0.7 |
| C=CN(C)OC.CC(C)=N | 62.3 ± 0.7 | 17.9 ± 0.7 |
| CON(C)C(C)N=C(C)C | 63.1 ± 0.7 | -1.8 ± 0.7 |
| C=C(C)N/C(C)=N/C.CO | 64.5 ± 0.7 | -23.8 ± 0.7 |

* * *

COCCCCl

| product | barrier (kcal/mol) | reaction energy (kcal/mol) |
|---|---|---|
| C=CCOC.Cl | 62.4 ± 0.4 | 21.0 ± 0.4 |
| C=CCCl.CO | 69.9 ± 0.4 | 18.7 ± 0.4 |
| COCC(C)Cl | 73.9 ± 0.4 | -1.5 ± 0.4 |
| CCCOCCl | 76.5 ± 0.4 | -3.1 ± 0.4 |
| C1CCOC1.Cl | 77.0 ± 0.4 | 1.7 ± 0.4 |
| C=O.CCCCl | 90.2 ± 2.0 | 9.4 ± 0.4 |
| C=[O+][CH2-].CCCl | 97.3 ± 0.4 | 73.7 ± 0.4 |

* * *

CC(C)N=S.NC(O)(O)PO

| product | barrier (kcal/mol) | reaction energy (kcal/mol) |
|---|---|---|
| CC(C)NSO.N=C(O)PO | 19.3 ± 2.1 | -16.5 ± 2.1 |

* * *

C=C(CN)CC([O-])N(C)C

| product | barrier (kcal/mol) | reaction energy (kcal/mol) |
|---|---|---|
| C=C([CH-]N)CC(O)N(C)C | 22.0 ± 0.7 | 16.7 ± 0.7 |
| CN(C)C1C[C-](CN)CO1 | 31.6 ± 0.7 | 29.6 ± 0.7 |
| C=C(CN)C[C-](O)N(C)C | 62.4 ± 0.7 | 40.5 ± 0.7 |
| C=C(CN)C/C=N/C.C[O-] | 71.2 ± 0.8 | 17.0 ± 0.7 |
| C=NC(O)CC(=C)CN.[CH3-] | 71.5 ± 0.7 | 57.3 ± 0.7 |
| C=[C-]CC(OCN)N(C)C | 94.3 ± 0.7 | 43.6 ± 0.7 |

* * *

CC(CS)C1(F)CC=CC1

| product | barrier (kcal/mol) | reaction energy (kcal/mol) |
|---|---|---|
| CC(CS)=C1CC=CC1.F | 55.9 ± 0.7 | 12.1 ± 0.7 |
| C[C@@H]1CS[C@H]2CC[C@]1(F)C2 | 56.0 ± 0.7 | -19.1 ± 0.7 |
| C[C@@H]1CS[C@@H]2CC[C@@]1(F)C2 | 57.6 ± 2.1 | -19.5 ± 0.7 |
| C=C(C)C1(F)CC=CC1.S | 72.5 ± 0.7 | 19.7 ± 0.7 |
| C=S.CCC1(F)CC=CC1 | 81.2 ± 0.7 | 25.7 ± 0.7 |

* * *

C=N/C(ON)=C(\Cl)ON

| product | barrier (kcal/mol) | reaction energy (kcal/mol) |
|---|---|---|
| NOC1=NCC1(Cl)ON | 33.4 ± 0.6 | -12.4 ± 0.6 |

* * *

C=C(CO)NC.N=NC1CC1=S

| product | barrier (kcal/mol) | reaction energy (kcal/mol) |
|---|---|---|
| C/N=C(/CO)CNNC1CC1=S | 38.4 ± 0.9 | -14.6 ± 0.9 |